Lowest calculated barriers found (electronic energies, gas phase; reactants and products apart; machine-learned potential)

product, barrier, reaction energy (kcal/mol)

From C=CCC1=C=CC(Cl)NN1
C=CCC1=C=CC=NN1.Cl	19.1 ± 0.7	-10.2 ± 0.8  (loss of hydrogen chloride)
C#CC(=N)CC=C.N=CCl	28.6 ± 0.8	-17.1 ± 0.8  (retro-[4+2] cycloaddition)
From CN1CC1(S)S.Cn1cc(Br)sc1=N
CNCC(=S)S.Cn1cc(Br)sc1=N	19.9 ± 1.0	-20.6 ± 1.0
CNC(S)(S)C/N=c1\sc(Br)cn1C	55.1 ± 2.2	-32.3 ± 1.0
CN1CC1(S)SC1(Br)[CH-][NH+](C)C(=N)S1	59.7 ± 1.0	+53.3 ± 1.0  (addition)
From CC1(CN=N)CC1
CC1(C=[N+]=[N-])CC1.[H][H]	54.9 ± 0.5	+29.5 ± 0.5  (loss of hydrogen)
CC1(C)CC1.N#N	65.3 ± 2.1	-54.2 ± 0.5  (loss of nitrogen)
CC1(C)CN=NC1	73.6 ± 2.1	-25.2 ± 0.5